Isomers, calculated energies in kJ/mol (electronic energies, gas phase; best shapes found; ±3 kJ/mol)

CN1N=CCOC1(N)C=O  0
CN/N=C\COC(=N)C=O  32
CN(/N=C\CO)C(=N)C=O  40
CN1N2C=CO[C@@]1(N)[C@H]2O  92

---

C=C(CC)N(C)C=O  0
C=C1CCOCN1C  61
C=NC(=C)CCOC  137
C=C1[CH-]COC[NH+]1C  302